Lowest calculated barriers found (electronic energies, gas phase; reactants and products apart; closed-shell steps only)

C=CN(C)C=C
→ C[N+]1=CCC[CH-]1: barrier 67.1 ± 0.5 kcal/mol, ΔE 18.9 ± 0.5 kcal/mol
→ C#C.C/C=N/C: barrier 73.6 ± 0.4 kcal/mol, ΔE 35.1 ± 0.4 kcal/mol
→ C#C.C/C=N\C: barrier 79.7 ± 0.5 kcal/mol, ΔE 38.6 ± 0.4 kcal/mol
→ CC1CCC=N1: barrier 86.2 ± 0.4 kcal/mol, ΔE -24.3 ± 0.4 kcal/mol
O=NC1=CC(F)SC(=O)C1=S
→ O=C1S[C@H](F)[C@H]2ON=C2C1=S: barrier 28.6 ± 0.8 kcal/mol, ΔE -2.6 ± 0.8 kcal/mol
→ O=C=S.O=NC(=C=S)/C=C/F: barrier 41.8 ± 0.8 kcal/mol, ΔE 0.1 ± 0.8 kcal/mol
→ O=Nc1cc(F)sc(=O)c1S: barrier 53.2 ± 0.8 kcal/mol, ΔE -21.2 ± 0.8 kcal/mol
→ O=NC1=C2S[C@H]1[C@H](F)SC2=O: barrier 56.1 ± 2.1 kcal/mol, ΔE 34.8 ± 2.2 kcal/mol
BCC(F)C#C.NC(O)C(O)=S
→ BC[C@H](F)C(=C)SC(=O)[C@H](N)O: barrier 25.4 ± 0.9 kcal/mol, ΔE -37.7 ± 0.8 kcal/mol
→ C=C1[S+]=C([C@H](N)O)O[BH2-]C[C@@H]1F: barrier 26.2 ± 0.8 kcal/mol, ΔE -44.7 ± 0.8 kcal/mol
→ BCC(F)=C=CS[C@H](O)[C@@H](N)O: barrier 36.5 ± 0.9 kcal/mol, ΔE -9.3 ± 0.8 kcal/mol
→ B[C@]1(CSC(=O)[C@H](N)O)C[C@@H]1F: barrier 44.1 ± 0.8 kcal/mol, ΔE -32.0 ± 0.8 kcal/mol
C=C(Cl)NC(N)([SiH3])CSN
→ C=C=NC(N)([SiH3])CSN.Cl: barrier 33.1 ± 0.7 kcal/mol, ΔE 21.1 ± 0.7 kcal/mol
→ CC(=N)Cl.N=C([SiH3])CSN: barrier 36.2 ± 0.8 kcal/mol, ΔE 1.8 ± 0.7 kcal/mol
→ CC(=N)Cl.NS/C=C(/N)[SiH3]: barrier 37.3 ± 0.7 kcal/mol, ΔE 0.5 ± 0.7 kcal/mol
→ C=C(N)Cl.N=C([SiH3])CSN: barrier 47.9 ± 0.7 kcal/mol, ΔE 11.3 ± 0.7 kcal/mol
→ C=C(Cl)[N-]C([NH3+])([SiH3])CSN: barrier 48.3 ± 0.7 kcal/mol, ΔE 29.6 ± 0.7 kcal/mol
→ C=C(Cl)NC1(N)CSN[SiH2]1.[H][H]: barrier 50.0 ± 0.7 kcal/mol, ΔE -0.7 ± 0.7 kcal/mol
→ C/C(Cl)=N/C(N)([SiH3])CSN: barrier 59.2 ± 0.7 kcal/mol, ΔE -9.9 ± 0.7 kcal/mol
CP(C)C1COC1=O
→ C=CP(C)C.O=C=O: barrier 42.9 ± 0.6 kcal/mol, ΔE -10.8 ± 0.6 kcal/mol
→ C=O.CP(C)C=C=O: barrier 61.5 ± 0.6 kcal/mol, ΔE 31.7 ± 0.6 kcal/mol
→ C=PC.OC1=CCO1: barrier 65.0 ± 0.6 kcal/mol, ΔE 65.5 ± 0.6 kcal/mol
→ CP(C)C(=C=O)CO: barrier 81.4 ± 0.6 kcal/mol, ΔE 13.8 ± 0.6 kcal/mol
→ CP(C)C1=C(O)OC1: barrier 90.3 ± 0.6 kcal/mol, ΔE 29.2 ± 0.6 kcal/mol
C=C[C@H]1/C(=N/C)[C@@]1(C)N=O
→ C=C/C=C(\[N-]C)C(C)=[N+]=O: barrier 17.4 ± 2.1 kcal/mol, ΔE -0.1 ± 2.2 kcal/mol
→ C=C=CC(=N/C)/C(C)=N/O: barrier 56.5 ± 0.7 kcal/mol, ΔE -23.9 ± 0.7 kcal/mol